Calculated reaction energies (gas phase, no zero-point energy; reactants and products apart; ±0.6 kcal/mol)

# COCCOC(C)=O.S

| product | reaction energy (kcal/mol) |
|---|---|
| COCCOC(C)(O)S | +7.8 |

# COC(=O)CP(C)C.S

| product | reaction energy (kcal/mol) |
|---|---|
| COC(O)(S)CP(C)C | +6.7 |
| CO.CP(C)CC(=O)S | +11.1 |
| COC(C)=O.CP(C)S | -10.0 |
| CP(C)CC(=O)O.CS | -6.5 |